Calculated relative energies of isomers, kJ/mol (gas phase, no zero-point energy; best shapes found; ±1.8 kJ/mol)

CCNC(C)=O  0
CC/N=C(/C)O  61
C=C(O)NCC  108
C=C([O-])[NH2+]CC  179

C=CC1=CCC=C(C)C1  0
CC1=CCC2CC=C2C1  66
C=C[C@@H]1C=C(C)[C@H]2C[C@@H]12  71